[R]C=CC=C with nitrone ([3+2] cycloaddition): computed barriers for 5 substituents R (gas phase, no zero-point energy; relative to separate molecules; lowest routes found; ±0.8 kcal/mol)

R = methylsulfinyl: C=C/C=C/S(C)=O.C=[N+](C)[O-] → C=CC1CN(C)OC1S(C)=O

| R | barrier (kcal/mol) | reaction energy (kcal/mol) |
|---|---|---|
| carbamoyl | 10 | -28 |
| methylsulfinyl | 12 | -27 |
| fluoromethyl | 13 | -29 |
| 2-oxopropyl | 14 | -29 |
| H | 15 | -27 |